Isomers, calculated energies in kJ/mol (gas phase, electronic energies; best shapes found; ±2 kJ/mol)

| isomer | energy |
|---|---|
| CB1C2=C1CSC2 | 0 |
| C=BC1=CCSC1 | 40 |
| CB=C1C=CSC1 | 41 |
| C/B=C1/C=CSC1 | 41 |
| CB1C#CCSC1 | 72 |

---

| isomer | energy |
|---|---|
| C=C(C)C1(C)N=C(N)CN1 | 0 |
| C=C(C)/C(C)=N\CC(=N)N | 41 |
| C=C(C)C(C)(N=C=N)NC | 88 |
| C=NC(C)(/N=C/N)C(=C)C | 89 |
| C=C(C)C1(C)N=C(N)[CH-][NH2+]1 | 170 |

---

| isomer | energy |
|---|---|
| C=C(CC)CC#N | 0 |
| C=C1CC(CC)=N1 | 100 |
| C=C1C/C(=C\C)N1 | 110 |
| C=C=NC(=C)CC | 115 |
| CC1=NC2(CC2)C1 | 133 |
| C=C1C[C@H]2[C@@H](C)N12 | 183 |
| CCC1=NC(C)=C1 | 221 |

---

| isomer | energy |
|---|---|
| C=C[SiH2]NC(=O)F | 0 |
| N#COCC[SiH2]F | 19 |
| FC1=N[SiH2]CCO1 | 43 |
| O=CC[SiH2]/N=C/F | 89 |

---

| isomer | energy |
|---|---|
| C/[N+](C#CF)=[Si-]/F | 0 |
| CN1C2=C(F)[Si]21F | 23 |
| C=[N+](C#CF)[SiH-]F | 168 |

---

| isomer | energy |
|---|---|
| C=C(C)C/C(C)=N/N | 0 |
| C=C1CC(C)(C)N1N | 47 |
| CC1(C)CC1(C)N=N | 50 |
| C=C1CC(C)(NN)C1 | 81 |

---

| isomer | energy |
|---|---|
| C=C(C=O)C(C)(O)CO | 0 |
| CC(=O)COC(C)C=O | 11 |
| COC(C)(C=O)C(C)=O | 17 |
| CC(=O)CO/C(C)=C/O | 38 |
| C[C@@]1(C=O)OC[C@]1(C)O | 42 |
| C[C@]12CO[C@@]1(C)[C@H](O)O2 | 87 |
| C=C(O)CO/C(C)=C/O | 91 |

---

| isomer | energy |
|---|---|
| CNC(=N)NOC(C)=N | 0 |
| CNC1=NOC(C)NN1 | 73 |
| C/N=C1\NNC(C)ON1 | 117 |
| C/C=N/N/C(=N\O)NC | 118 |
| C=CNN/C(=N\O)NC | 153 |
| C/C=N\NC(N=O)NC | 206 |

---

| isomer | energy |
|---|---|
| C=C[C@H](C)[C@@]1(F)OCS1 | 0 |
| C=C[C@H](C)[C@@]1(F)CSO1 | 39 |
| C=C[C@H](C)[C@@]1(OF)CS1 | 306 |

---

| isomer | energy |
|---|---|
| C=C(CBr)C(=O)Cl | 0 |
| C=C1COC1(Cl)Br | 140 |
| Cl[C@]12C[C@@]1(Br)CO2 | 194 |